Hydrogen transfer between molecules, calculated barrier (electronic energies, gas phase; relative to separate molecules; closed-shell steps only)

(barrier; kJ/mol)
- O=C1N=C=NN1.S=NC1C=N1 → OC1=NC#[N+]N1.[S-]/N=C1C=N\1: 71 ± 9
- C#C/N=C/N=N.SC1=CSC1 → C=C=[N+]=CN=N.[S-]C1=CSC1: 73 ± 3
- CC(=O)C=N.CC(O)(O)SS → CC(=O)C=[NH2+].CC([O-])(O)SS: 112 ± 3
- C/C(N)=N/O.N=C(O)C#[N+][S-] → CC(N)=[N+]=O.N=C(O)/C=N/[S-]: 139 ± 9
- C/N=C(\C)N.O=C(Br)C#CO → CNC(C)=[NH2+].O=C(Br)C#C[O-]: 144 ± 3
- C=C1CCCS1.NNC1=C(F)C1 → CC1=[S+]CCC1.N[N-]C1=C(F)C1: 175 ± 4
- C/C(N)=C(\C)Cl.N#CC1=CNS1 → C/C([NH-])=C(\C)Cl.N#CC1=[S+]NC1: 212 ± 9